Lowest calculated barriers found (gas phase, electronic energies; relative to the pair in contact; products in contact; from a machine-learned potential, ±0.3 kcal/mol)

reactant: C=C(C)CC(C)=[OH+].O
product: C=C(C)/C=C(/C)[OH2+].O
barrier: 33.0 kcal/mol
reaction energy: 12.2 kcal/mol